Calculated reactions, lowest barriers found (electronic energies, gas phase; products apart)

From C=C[C@](C)([SiH3])[C@](N)(S)Cl
* C=CC(C)([SiH3])C(N)=S.Cl, activation energy 12 ± 1 kcal/mol, ΔE = -3 ± 1 kcal/mol
* C=CC(C)([SiH3])C(=N)S.Cl, activation energy 22 ± 1 kcal/mol, ΔE = +9 ± 1 kcal/mol
* C=C[C@](C)([SiH3])[C@]([NH3+])([S-])Cl, activation energy 35 ± 1 kcal/mol, ΔE = +17 ± 1 kcal/mol
* C/C=C(/C)[SiH3].NC(=S)Cl, activation energy 42 ± 1 kcal/mol, ΔE = +4 ± 1 kcal/mol
* C/C=C(\C)[SiH3].NC(=S)Cl, activation energy 42 ± 1 kcal/mol, ΔE = +3 ± 1 kcal/mol
* C=CC(C)([SiH3])C(=N)Cl.S, activation energy 43 ± 1 kcal/mol, ΔE = +10 ± 1 kcal/mol
* C[C@@H]1S[C@](N)(Cl)[C@@]1(C)[SiH3], activation energy 53 ± 2 kcal/mol, ΔE = -9 ± 1 kcal/mol